Lowest calculated barriers found (gas phase, electronic energies; relative to separate molecules; from a machine-learned potential, ±0.7 kcal/mol)

From NC1(Cl)NS1.ONC(=S)Cl

| product | reaction energy (kcal/mol) | barrier (kcal/mol) | kind |
|---|---|---|---|
| ON[C@](S)(Cl)N[C@@]1(Cl)NS1 | -0.4 | 37.1 | addition |